Isomers by computed energy, kJ/mol (gas phase, electronic energies; best shapes found; from a machine-learned potential, ±3 kJ/mol)

C=C1COCCC1N  0
NCC1=CCCOC1  2
CC1C=C(CN)CO1  3
C=C(CN)CCC=O  5
C1COCC2(C1)CN2  41
C=C/C=C(/CN)CO  47

C[C@@H]1NC[C@H](C)C(=O)N1  0
C[C@H]1N=C(O)[C@@H](C)CN1  33
CCCNC(C)N=C=O  49
C=CNCC(C)C(=N)O  102
C[C@H]1N=C([O-])[C@@H](C)C[NH2+]1  165
CC1=C([O-])NC(C)[NH2+]C1  220

CC1NCPC(Cl)=C1N=O  0
C=N[C@@H](C)[C@H](N=O)C(=P)Cl  80
CC1[NH2+]CP=C(Cl)/C1=N\[O-]  86

CCC(C)C(N)=O  0
CCCCC(N)=O  5
C[C@@H]1CC[C@@]1(N)O  120

CCC1ONCC1=C=O  0
C[C@@H]1[C@H]2ONC[C@@]12C=O  26
C/C=C/ONCC=C=O  62
C/C=C/ONCC#CO  195

CCC1=C(C(C)=N)ONCS1  0
C/C=C1/SCNO/C1=C(\C)N  17
C=NOC(C(C)=N)C(=S)CC  36
C=C1SCNO/C1=C(\C)NC  60